Computed reactant, transition state and product (electronic energies, gas phase; ±4 kJ/mol)

C=CC(OC/C=C\C(=O)O)OC(F)(F)F → C=CC(O/C=C/C=C(O)O)OC(F)(F)F ([1,5] hydrogen shift)

Reactant (Å):
C 2.067 1.044 -3.113
C 1.008 1.330 -2.364
C 0.529 0.501 -1.216
O -0.806 0.216 -1.427
C -1.459 -0.361 -0.296
C -1.672 0.670 0.770
C -1.840 0.458 2.079
O 1.264 -0.739 -1.140
C 2.077 -0.881 -0.088
F 2.697 -2.041 -0.194
F 1.418 -0.865 1.080
F 2.998 0.087 -0.013
C -1.840 -0.887 2.680
O -1.885 -1.934 2.079
O -1.791 -0.824 4.026
H 2.662 0.162 -2.934
H 2.353 1.691 -3.928
H 0.408 2.211 -2.553
H 0.672 1.026 -0.264
H -0.911 -1.223 0.072
H -2.418 -0.716 -0.668
H -1.701 1.694 0.413
H -1.979 1.288 2.756
H -1.795 -1.736 4.339

Transition state (Å), 172 kJ/mol above it:
C 2.042 0.814 -3.190
C 1.044 1.235 -2.422
C 0.548 0.524 -1.204
O -0.815 0.341 -1.351
C -1.480 -0.102 -0.192
C -1.755 0.865 0.791
C -2.116 0.555 2.097
O 1.177 -0.769 -1.073
C 2.053 -0.901 -0.072
F 2.545 -2.126 -0.108
F 1.502 -0.708 1.134
F 3.071 -0.036 -0.160
C -1.847 -0.742 2.537
O -1.455 -1.676 1.760
O -1.875 -0.992 3.848
H 2.569 -0.104 -2.979
H 2.347 1.385 -4.055
H 0.512 2.151 -2.643
H 0.770 1.091 -0.294
H -1.105 -1.117 0.766
H -2.245 -0.827 -0.451
H -1.518 1.901 0.560
H -2.300 1.321 2.831
H -1.610 -1.911 3.966

Product (Å), at +90 kJ/mol:
C 1.886 0.758 -3.515
C 1.183 1.290 -2.522
C 0.741 0.542 -1.307
O -0.614 0.785 -1.131
C -1.155 0.245 0.023
C -1.749 1.035 0.924
C -2.379 0.595 2.161
O 0.946 -0.876 -1.484
C 1.837 -1.451 -0.673
F 1.941 -2.724 -0.998
F 1.478 -1.384 0.624
F 3.047 -0.890 -0.750
C -1.905 -0.386 2.942
O -0.788 -1.114 2.742
O -2.523 -0.750 4.078
H 2.178 -0.280 -3.510
H 2.181 1.361 -4.362
H 0.886 2.329 -2.531
H 1.297 0.852 -0.417
H -0.303 -0.749 1.991
H -1.140 -0.837 0.071
H -1.776 2.095 0.699
H -3.243 1.128 2.527
H -1.966 -1.401 4.515

Changing bonds at start, saddle and product (Å; atoms numbered as listed): C5–H20 1.09, 1.44, 2.36; O14–H20 2.34, 1.19, 0.96